Isomers, calculated energies in kcal/mol (electronic energies, gas phase; best shapes found)

C=NC(C)(O)C=N < C/N=C(C)\C=N\O < C=N/C(C)=C/NO
0.0, 29.1 ± 0.5, 44.3 ± 0.5

C#CC(=O)NCC(N)(F)F < C#C/C(O)=N\CC(N)(F)F < C#CC1(O)NCC(F)(F)N1 < C=C1O/C1=N\CC(N)(F)F < C#CC(=O)N[CH-]C([NH3+])(F)F
0.0, 12.8 ± 0.7, 15.4 ± 0.7, 34.0 ± 0.7, 74.5 ± 0.7

CC(=C=N)C1=C[C@H]2C[C@H]2C1 < CC(=C=N)[C@]12C=CC[C@H]1C2 < CC(=C=N)C1=C=CCCC1
0.0, 3.9 ± 0.7, 28.4 ± 0.7

C=C(C)C=C=CCC1CCC1 < C=C(CC)CC=C=CC1CC1 < C(=CCC1CCC1)=CC1CC1
0.0, 6.5 ± 0.4, 12.5 ± 0.4

CCCC1CCC(=O)C1 < CCC[C@H]1C=C[C@@H](O)C1 < CCC[C@H]1C[C@H]2O[C@H]2C1
0.0, 15.5 ± 0.4, 25.5 ± 0.4

CNC1=NPCC(C)=C1 < C/N=C1/C=C(C)CPN1 < CNC1=C=C(C)CPN1
0.0, 0.1 ± 0.7, 39.8 ± 0.6

C#C/C(=C\C(=C)F)C(C)CC < C#CC(=C=C(C)F)C(C)CC < C=C1C(=C=C(C)F)C1(C)CC
0.0, 15.3 ± 0.8, 25.6 ± 0.8

C=CC1=CN(C)C(O)C1 < C=C/C(=C/NC)CC=O < C=CC(/C=N/C)CC=O
0.0, 6.6 ± 0.6, 10.0 ± 0.6

CC(C)(N)/C(F)=C(/N)C(O)=S < CC(C)(N)C(O)(F)C(N)=C=S < CC(C)(N)[C@]1(F)O[C@@]1(N)C=S < CC(C)(N)C1(F)OC(S)=C1N
0.0, 5.3 ± 0.8, 10.9 ± 0.8, 18.0 ± 0.8

CC=C=CC(N)=O < CC=C=CC(=N)O < CC=C=C=C(N)O < CC#C/C=C(\[NH3+])[O-] < N/C(O)=C/C1=CC1
0.0, 12.1 ± 0.5, 32.1 ± 0.5, 35.8 ± 0.5, 35.9 ± 0.5